Easiest reactions found, calculated (electronic energies, gas phase; relative to the pair in contact; products in contact; from a machine-learned potential, ±3 kJ/mol)

# CCOC(=O)OC.[Cl-]

| product | reaction energy (kJ/mol) | barrier (kJ/mol) | kind |
|---|---|---|---|
| CCOC(=O)[O-].CCl | +16 | 81 | substitution at carbon |
| CCCl.COC(=O)[O-] | +15 | 91 | substitution at carbon |
| C=C.COC(=O)O.[Cl-] | +4 | 189 | loss of ethylene |
| CC=O.CO[C-]=O.Cl | +248 | 384 | loss of hydrogen chloride |
| COC(=O)C(C)O.[Cl-] | -26 | 387 |  |

# COC(=O)OCOC(F)(F)F.[Cl-]

| product | reaction energy (kJ/mol) | barrier (kJ/mol) | kind |
|---|---|---|---|
| C=O.COC(=O)Cl.[O-]C(F)(F)F | +66 | 155 | loss of formaldehyde |
| CCl.O=C([O-])OCOC(F)(F)F | -5 | 252 | substitution at carbon |
| COC(=O)[O-].FC(F)(F)OCCl | +39 | 265 | substitution at carbon |
| COC([O-])(F)OCOC(F)(F)Cl | +131 | 334 |  |
| C=O.COC(=O)[O-].FC(F)(F)Cl | +151 | 347 | loss of formaldehyde |